Computed activation energies (electronic energies, gas phase; relative to separate molecules; from a machine-learned potential, ±0.7 kcal/mol)

reaction, barrier (kcal/mol)
CC1OC(=O)S1.SB1CC1>>CC1OB(S)CCC(=O)S1  25
CC1OC(=O)S1.SB1CC1>>CC(O)SC(=O)SB1CC1  45